Isomers by computed energy, eV (gas phase, no zero-point energy; best shapes found; from a machine-learned potential)

CSC1OCCCC1=O < CS[C@@]1(O)C(=O)C[C@H]1C ≈ C=CCC(=O)C(O)SC < CS[C@@H](O)[C@H]1C=CCO1 < C=C/C=C(\O)C(O)SC < C=CC[C@@]1(O)O[C@@H]1SC
0.00, 0.33 ± 0.03, 0.33 ± 0.03, 0.59 ± 0.03, 0.70 ± 0.03, 1.13 ± 0.03

F[C@@H]1CCS[C@@H]1F < FCC/C(F)=C\S < FCCC(F)C=S
0.00, 0.78 ± 0.02, 0.83 ± 0.02

C#C/C=C(/O)S < C#CC(S)C=O < C#C[C@@H]1S[C@H]1O < C#CC(O)C=S < OC1C=C=CS1 < C#C[CH-]/[S+]=C\O
0.00, 0.04 ± 0.02, 0.23 ± 0.02, 0.39 ± 0.02, 1.28 ± 0.09, 1.49 ± 0.02

CC(O)(F)C=O < C=C(F)C(O)O < C[C@@]1(F)O[C@@H]1O
0.00, 0.62 ± 0.02, 0.72 ± 0.02

O=C(O)C1CCCO1 < O=C(O)/C=C\CCO < O=C(O)CC1CCO1 < OC/C=C\C=C(O)O
0.00, 0.37 ± 0.01, 0.73 ± 0.01, 1.34 ± 0.01

CCOC1(CC)CSC1=N < CCC1=CS[C@]1(N)[C@@H](C)O < CC[C@]1(CS)O[C@H](C)C1=N ≈ CC[C@@]12CS[C@]1(N)[C@@H](C)O2 < CCC1(CS)OC(C)=C1N < C=COC1(CC)CS[C-]1[NH3+]
0.00, 0.07 ± 0.03, 0.25 ± 0.03, 0.25 ± 0.03, 0.54 ± 0.03, 2.96 ± 0.03

CC(C)/C(O)=C(/N)C=O < CC(C)C(O)C(=N)C=O < C[C@@H]1COC=C(N)[C@@H]1O < C[C@@H]1C[C@]1(O)/C(N)=C\O < CC(C)C1(O)OC=C1N
0.00, 0.41 ± 0.03, 0.44 ± 0.03, 1.22 ± 0.03, 1.29 ± 0.03

N/C=C1\CNC(=O)C1 < N=CC1CN=C(O)C1 < N/C=C1\CN=C(O)C1 < C/C(=C/N)CN=C=O < C=C(C=N)CC(=N)O < N=C[C@@]12CN[C@]1(O)C2
0.00, 0.44 ± 0.02, 0.48 ± 0.02, 0.49 ± 0.02, 0.69 ± 0.02, 2.35 ± 0.02

CN1CCC(C)(O)C1 < CC(=O)CCN(C)C ≈ CCN(C)CC(C)=O < C=C(O)CN(C)CC < C[NH+]1[CH-]CC(C)(O)C1
0.00, 0.30 ± 0.02, 0.30 ± 0.02, 0.64 ± 0.02, 2.55 ± 0.02

C/C=C/C(C)(F)SN=N < C=C[C@@H]1N(N)S[C@]1(C)F < C=C[C@H](N=[NH2+])[C@@](C)(F)[S-]
0.00, 0.46 ± 0.03, 1.10 ± 0.03